Partners for Cc1ccc(C[Si](C)(C)Cl)cc1: lowest computed barriers found (gas phase, no zero-point energy; reactants and products apart; machine-learned potential, ±4 kJ/mol)

barrier and reaction energy in kJ/mol
hydrazoic acid → CC1=CC=C(C[Si](C)(C)Cl)[C@@H]2NN=N[C@H]12   144   31
boron trifluoride → C[Si](C)(F)Cl.Cc1ccc(CB(F)F)cc1   217   -11
ozone → CC1=C[C@@H]2OOO[C@]2(C[Si](C)(C)Cl)C=C1   43   -103
hydroxyborane → CC1=CC(BO)C(C[Si](C)(C)Cl)=CC1   185   -1
phosphaethene → CC1=C[C@@H]2PC[C@H]1C=C2C[Si](C)(C)Cl   80   -40